Calculated reactions, lowest barriers found (gas phase, no zero-point energy; products apart)

{
  "reactant": "CC(C)NC(=O)CSN",
  "reactions_kcal_mol": [
    {
      "product": "CC(C)/N=C(/O)CSN",
      "reaction_energy": 14.9,
      "barrier": 48.2,
      "error": 0.6,
      "type": "[1,3] hydrogen shift"
    },
    {
      "product": "CC(C)NC1(O)CSN1",
      "reaction_energy": 31.7,
      "barrier": 57.6,
      "error": 0.6
    },
    {
      "product": "C=CC.N=C(O)CSN",
      "reaction_energy": 34.1,
      "barrier": 64.0,
      "error": 0.6,
      "type": "loss of propene"
    },
    {
      "product": "CC(C)OC(=N)CSN",
      "reaction_energy": 15.7,
      "barrier": 74.0,
      "error": 0.6,
      "type": "[1,3] shift of a group"
    },
    {
      "product": "CC(C)N=C=O.CSN",
      "reaction_energy": 18.8,
      "barrier": 88.1,
      "error": 0.6
    },
    {
      "product": "C=CC.NSCC(N)=O",
      "reaction_energy": 22.8,
      "barrier": 91.2,
      "error": 0.6,
      "type": "loss of propene"
    },
    {
      "product": "C.C/C=N\\C(=O)CSN",
      "reaction_energy": 28.6,
      "barrier": 103.0,
      "error": 0.7,
      "type": "loss of methane"
    }
  ]
}

---

{
  "reactant": "CCC1(C#CN)CO1",
  "reactions_kcal_mol": [
    {
      "product": "CCC(C#CN)C=O",
      "reaction_energy": -19.8,
      "barrier": 45.1,
      "error": 2.1
    },
    {
      "product": "CCC1=C=C(N)OC1",
      "reaction_energy": -13.8,
      "barrier": 48.9,
      "error": 0.7,
      "type": "[1,3] shift of a group"
    },
    {
      "product": "CCC(=C=C=N)CO",
      "reaction_energy": -11.6,
      "barrier": 49.1,
      "error": 0.6
    },
    {
      "product": "C/C=C(/C#CN)CO",
      "reaction_energy": -11.6,
      "barrier": 55.9,
      "error": 0.6
    },
    {
      "product": "C=C.NC=C=C1CO1",
      "reaction_energy": 35.3,
      "barrier": 62.6,
      "error": 0.6,
      "type": "loss of ethylene"
    },
    {
      "product": "CCC(=C=CN)C=O",
      "reaction_energy": -27.4,
      "barrier": 63.2,
      "error": 0.6
    },
    {
      "product": "CCC1(C=C=N)CO1",
      "reaction_energy": -12.9,
      "barrier": 74.1,
      "error": 0.6
    }
  ]
}